Easiest reactions found, calculated (electronic energies, gas phase; reactants and products apart; closed-shell steps only; from a machine-learned potential)

From COC(=O)C1=CC(=O)NC1=O.N

| product | reaction energy (kcal/mol) | barrier (kcal/mol) |
|---|---|---|
| COC(=O)/C(=C/C(N)=O)C(N)=O | -12.1 ± 0.8 | 40.0 ± 0.8 |
| COC(=O)C1=CC(N)(O)NC1=O | 0.1 ± 0.8 | 40.1 ± 0.9 |
| COC(=O)C1=C(O)NC(=O)C1N | -9.7 ± 0.8 | 62.8 ± 0.9 |
| COC(=O)/C=C/C(=O)NC(N)=O | -6.9 ± 0.8 | 65.9 ± 0.8 |
| COC(=O)C1(N)C=C(O)NC1=O | 5.3 ± 0.8 | 72.2 ± 0.9 |

From C=COC.CSCN=C=N

| product | reaction energy (kcal/mol) | barrier (kcal/mol) |
|---|---|---|
| COC(C)N(C#N)CSC | -26.2 ± 0.7 | 24.7 ± 0.7 |
| COC(C)N=C=NCSC | -20.1 ± 0.7 | 37.8 ± 0.7 |
| COCCN=C=NCSC | -11.3 ± 0.7 | 66.6 ± 0.7 |
| COC(C)CSCN=C=N | -21.0 ± 0.7 | 88.5 ± 0.7 |

From N=C=NCB(O)O.O=CO

| product | reaction energy (kcal/mol) | barrier (kcal/mol) |
|---|---|---|
| N=C(NCB(O)O)OC=O | -18.8 ± 0.7 | 10.5 ± 0.7 |
| N=C(/N=C/B(O)O)C(O)O | 2.9 ± 0.7 | 53.4 ± 0.7 |

From CSC(C)/C=C(/N)O

| product | reaction energy (kcal/mol) | barrier (kcal/mol) |
|---|---|---|
| C/C=C\C(N)=O.CS | 3.5 ± 0.6 | 27.8 ± 0.6 |
| CSC(C)C=C=O.N | 17.9 ± 0.6 | 41.1 ± 0.6 |
| C/C=C/C(=N)O.CS | 12.2 ± 0.6 | 47.6 ± 0.6 |
| C/C=C/C(N)O.C=S | 35.2 ± 0.6 | 52.6 ± 0.6 |
| CSC(C)CC(=N)O | -7.3 ± 0.6 | 62.8 ± 0.6 |
| C.CS/C=C\C(N)=O | 0.5 ± 0.6 | 64.8 ± 0.6 |

From C1=CSNC1.CN(C)CC=O

| product | reaction energy (kcal/mol) | barrier (kcal/mol) |
|---|---|---|
| CN(C)/C=C/OC1CCNS1 | -10.8 ± 0.8 | 35.9 ± 0.8 |
| CN(C)C[C@H](O)[C@H]1C=CNS1 | -18.6 ± 0.8 | 37.5 ± 0.8 |
| CN(C)/C=C/OC1CNSC1 | -9.8 ± 0.8 | 39.2 ± 0.8 |
| CN(C)CCOC1C=CNS1 | -9.0 ± 0.8 | 42.1 ± 0.8 |

From CC(C)(C)CN=C=N.CO

| product | reaction energy (kcal/mol) | barrier (kcal/mol) |
|---|---|---|
| CC(C)(C)CNC#N.CO | -3.1 ± 0.7 | 43.1 ± 0.7 |
| CN/C(O)=N/CC(C)(C)C | -29.1 ± 0.7 | 73.2 ± 0.7 |
| C=O.CC(C)(C)CNC=N | -2.3 ± 0.7 | 74.8 ± 2.2 |

From O=COC1NS1

| product | reaction energy (kcal/mol) | barrier (kcal/mol) |
|---|---|---|
| O=CO/C=[NH+]/[S-] | 1.1 ± 0.4 | 23.1 ± 0.4 |
| C1=NS1.O=CO | 19.7 ± 0.4 | 34.7 ± 0.4 |
| O=CNSC=O | -21.9 ± 0.4 | 35.3 ± 0.5 |
| N=CSOC=O | -6.1 ± 0.4 | 42.7 ± 0.4 |
| N=C(S)OC=O | -21.6 ± 0.4 | 46.6 ± 2.0 |
| O=CONC=S | 12.5 ± 0.4 | 65.6 ± 2.0 |

From C#CCN=C=N.CP(C)C

| product | reaction energy (kcal/mol) | barrier (kcal/mol) |
|---|---|---|
| C=C(CN=C=N)CP(C)C | -38.8 ± 0.7 | 79.6 ± 0.7 |